Isomers by computed energy, kcal/mol (gas phase, no zero-point energy; best shapes found; machine-learned potential)

C/C=C1/CCNC1=O < C/C=C(/C=O)CC=N < CC1NCCC1=C=O < C/C=N/CCC=C=O < C=CNCCC=C=O < O=C1C[C@@H]2NCC[C@@H]12 < CC1[NH2+]CC=C1[C-]=O
0.0, 25.8 ± 0.6, 26.3 ± 0.6, 34.8 ± 0.6, 39.3 ± 0.6, 49.5 ± 0.6, 93.6 ± 0.6

---

CC(F)(C=O)/C(C=O)=C\F < C/C(F)=C/O/C(C=O)=C\F < CC(F)(C=O)OC=C=CF
0.0, 21.1 ± 0.7, 29.9 ± 0.7

---

C=C(F)OC=C=C(C)SC=S < C=C(F)OC#C[C@@]1(C)S[C@H]1S < C=C(F)OC#CC(C)(S)C=S
0.0, 12.8 ± 0.8, 18.6 ± 0.8

---

C=CO[C@@H](C=N)[C@H](F)C#N < C=CO[C@@H]1C(F)=C=N[C@H]1N < C=COC1=C(F)[C-]=NC1[NH3+]
0.0, 70.1 ± 2.1, 75.8 ± 2.1

---

CC[C@@H]1C[C@H](C)N[C@@H]1C < C=C(CC)C(C)NCC < CCN[C@@H](C)[C@H]1C[C@@H]1C
0.0, 16.1 ± 0.6, 24.0 ± 0.6

---

Sc1cnc[nH]1 < SC1=NCN=C1 < SC1C=NC=N1 < [S-]C1=CN=C[NH2+]1 < [SH2+]c1c[n-]cn1
0.0, 13.3 ± 0.4, 19.3 ± 0.4, 42.6 ± 0.4, 51.8 ± 0.4

---

OC1=NCNNC1 < NN1CN=C(O)C1 < C=NC(O)/C=N\N < C=NC(O)CN=N
0.0, 2.8 ± 0.5, 20.0 ± 0.5, 23.0 ± 0.5

---

CC1(C)COC(=O)C1=N < CC1COC(=O)C(=N)C1 < C[C@@]12COC(=O)[C@]1(N)C2 < CC1=COC(O)=C(N)C1 < C=C1COC(O)=C(N)C1 < C[C@]1(C=O)C[C@@]1(N)C=O
0.0, 2.2 ± 0.6, 8.5 ± 0.6, 19.7 ± 0.6, 25.9 ± 0.6, 29.2 ± 0.6

---

CC1=NN(C(=O)F)C(C)(Br)N1 < C[C@@]12N=N[C@@](F)(O1)[C@](C)(Br)N2 < C=C1N=N[C@](O)(F)[C@](C)(Br)N1
0.0, 35.9 ± 0.8, 39.5 ± 0.8

---

NCc1cnc[nH]1 < NCC1=NCN=C1 < NCC1C=NC=N1 < N/C=C1/C=NCN1 < C1=NCNC12CN2
0.0, 15.4 ± 0.5, 17.9 ± 0.5, 19.0 ± 0.5, 39.8 ± 0.5